Computed reactions and barriers (electronic energies, gas phase; relative to separate molecules; products apart, ions in contact; closed-shell steps only; machine-learned potential)

reactant: N=N[C:1]1(F)N[S:2]1
product: N=N/[C:1](F)=[NH+]\[S-:2]
bonds: broken C1-S2
barrier: 28.9 ± 0.4 kcal/mol
reaction energy: +3.0 ± 0.4 kcal/mol

reactant: F[C:3]1([N:2]=[NH:1])S[NH:4]1
product: F[C-:3]1S[NH2+:4]1.[N:1]#[N:2]
bonds: broken N1-H5, N2-C3; formed N4-H5
barrier: 33.7 ± 0.6 kcal/mol
reaction energy: -7.8 ± 0.4 kcal/mol

reactant: N1S[C:3]1([N:2]=[NH:1])[F:4]
product: N1S[C:3]1.[FH:4].[N:1]#[N:2]
bonds: broken N1-H5, N2-C3, C3-F4; formed F4-H5
barrier: 53.7 ± 0.6 kcal/mol
reaction energy: -5.5 ± 0.4 kcal/mol

reactant: N=N[C:1]1([F:2])S[NH:3]1
product: N=N[C:1]1=[N:3]S1.[FH:2]
bonds: broken C1-F2, N3-H4; formed F2-H4
barrier: 54.8 ± 0.4 kcal/mol
reaction energy: +20.9 ± 0.4 kcal/mol

reactant: N=N[C:1]1(F)[NH:2][S:3]1
product: N=N/[C:1](F)=[N:2]\[SH:3]
bonds: broken C1-S3, N2-H4; formed S3-H4
barrier: 61.6 ± 0.5 kcal/mol
reaction energy: -8.6 ± 0.4 kcal/mol

reactant: [SiH3][C:2]1([N:3]=[NH:4])CCC1=[CH2:1]
product: [N:3]#[N:4].[SiH3][C:2]1=C([CH3:1])CC1
bonds: broken C2-N3, N4-H5; formed C1-H5
barrier: 13.1 ± 0.6 kcal/mol
reaction energy: -54.5 ± 0.6 kcal/mol

reactant: [SiH3][C:3]1(N=[NH:4])CC[C:2]1=[CH2:1]
product: [SiH3]/[C:3](CC[C:2]#[CH:1])=N\[NH2:4]
bonds: broken C1-H5, C2-C3; formed N4-H5
barrier: 47.7 ± 0.6 kcal/mol
reaction energy: +5.3 ± 0.6 kcal/mol

reactant: [SiH3][C:3]1(N=[NH:4])CC[C:2]1=[CH2:1]
product: [SiH3]/[C:3](CC[C:2]#[CH:1])=N/[NH2:4]
bonds: broken C1-H5, C2-C3; formed N4-H5
barrier: 63.0 ± 0.6 kcal/mol
reaction energy: +4.8 ± 0.6 kcal/mol

reactant: C=[C:1]1CC[C:2]1([SiH3])N=[NH:3]
product: C=[C:1]1CC[C:2]([SiH3])=N[NH:3]1
bonds: broken C1-C2; formed C1-N3
barrier: 63.6 ± 0.6 kcal/mol
reaction energy: -30.1 ± 0.6 kcal/mol

reactant: C[N:1]([SH:2])[N:3](C)C(Br)=[C:4]=O
product: C[N+:1]#[SH:2]=[C:4]([O-])/C(Br)=[N:3]\C
bonds: broken N1-N3; formed S2-C4
barrier: 19.2 ± 0.6 kcal/mol
reaction energy: +5.2 ± 0.7 kcal/mol

reactant: CN([SH:1])[N:2](C)C(Br)=[C:3]=O
product: CN1[S:1][C:3]([O-])=C(Br)[NH+:2]1C
bonds: broken S1-H4; formed S1-C3, N2-H4
barrier: 35.1 ± 0.6 kcal/mol
reaction energy: +1.5 ± 0.6 kcal/mol

reactant: CN(N(C)[C:2](Br)=[C:3]=O)[SH:1]
product: CN1N(C)[CH:2](Br)[C:3](=O)[S:1]1
bonds: broken S1-H4; formed S1-C3, C2-H4
barrier: 38.4 ± 0.7 kcal/mol
reaction energy: -34.3 ± 0.6 kcal/mol

reactant: CN([SH:1])[N:2](C)C(Br)=C=O
product: CN([S-:1])[NH+:2](C)C(Br)=C=O
bonds: broken S1-H3; formed N2-H3
barrier: 38.8 ± 0.6 kcal/mol
reaction energy: +32.8 ± 0.6 kcal/mol

reactant: CN(C(Br)=[C:2]=[O:3])N(C)[SH:1]
product: CN1C(Br)=[C:2]([OH:3])[S:1]N1C
bonds: broken S1-H4; formed S1-C2, O3-H4
barrier: 46.3 ± 0.6 kcal/mol
reaction energy: -17.2 ± 0.6 kcal/mol

reactant: C[CH2:3]C#[C:2][BH2:1].N[O:4]/[C:5](F)=[N:6]/O
product: C[CH:3]=C=[C:2]1[BH2-:1][O+:4](N)[C:5]1(F)[NH:6]O
bonds: broken C3-H7; formed B1-O4, C2-C5, H7-N6
barrier: 42.4 ± 0.8 kcal/mol
reaction energy: -10.2 ± 0.8 kcal/mol

reactant: CCC#C[BH2:1].O/N=C(\F)[O:3][NH2:2]
product: CCC#C[BH:1][O:3]/C(F)=N/O.[NH3:2]
bonds: broken B1-H4, N2-O3; formed B1-O3, H4-N2
barrier: 45.5 ± 2.1 kcal/mol
reaction energy: -84.5 ± 0.8 kcal/mol

reactant: CC1[C:3](O)=[C:4]1O.FC(/C=[CH:2]\F)=[O:1]
product: C[C@@H]1[C@@:3]2(O)[O:1]C(F)=C[C@@H:2](F)[C@@:4]12O
bonds: formed O1-C3, C2-C4
barrier: 17.5 ± 0.9 kcal/mol
reaction energy: -48.4 ± 0.8 kcal/mol

reactant: CC1C([OH:3])=[C:4]1O.F/C=C\[C:2](F)=[O:1]
product: C[C@H]1C(=[O:3])[C@:4]1(O)[C@:2](F)(/C=C\F)[OH:1]
bonds: broken O3-H5; formed O1-H5, C2-C4
barrier: 19.4 ± 0.9 kcal/mol
reaction energy: -28.3 ± 0.8 kcal/mol

reactant: CC1C(O)=C1[OH:3].FC(/C=[CH:2]\F)=[O:1]
product: C[C@@H]1C(O)=C1[O:3][C@H:2](F)/C=C(/F)[OH:1]
bonds: broken O3-H4; formed O1-H4, C2-O3
barrier: 24.8 ± 0.9 kcal/mol
reaction energy: -3.2 ± 0.8 kcal/mol

reactant: CC(=O)[C:2](=O)[F:3].CN(C(N)F)[SH:1]
product: CC(=O)[C:2](=O)[S:1]N(C)C(N)F.[FH:3]
bonds: broken S1-H4, C2-F3; formed S1-C2, H4-F3
barrier: 38.5 ± 0.8 kcal/mol
reaction energy: -4.6 ± 0.8 kcal/mol

reactant: CN(C(N)F)[SH:1].C[C:2](=O)[C:3](=O)F
product: CN(C(N)F)[S-:1].C[C:2]#[O+].O=[CH:3]F
bonds: broken S1-H4, C2-C3; formed H4-C3
barrier: 53.3 ± 2.2 kcal/mol
reaction energy: +45.5 ± 2.2 kcal/mol

reactant: C[C@@H]1NN(C)[C@@:1]1([OH:2])[F:3]
product: CC1NN(C)[C:1]1=[O:2].[FH:3]
bonds: broken C1-F3, O2-H4; formed F3-H4
barrier: 23.6 ± 0.6 kcal/mol
reaction energy: -3.0 ± 0.6 kcal/mol

reactant: C[C@@H]1N[N:1](C)[C@:2]1(F)[OH:3]
product: CC(N[NH:1]C)[C:2](F)=[O:3]
bonds: broken N1-C2, O3-H4; formed N1-H4
barrier: 36.7 ± 0.6 kcal/mol
reaction energy: -16.3 ± 0.6 kcal/mol

reactant: C[C@@H:1]1[NH:2][N:3](C)[C@@:4]1(O)F
product: C/[N:3]=[C:4](/O)F.C[CH:1]=[NH:2]
bonds: broken C1-C4, N2-N3
barrier: 47.5 ± 2.1 kcal/mol
reaction energy: -13.6 ± 0.6 kcal/mol

reactant: CN1N[C@@H:1](C)[C@@:2]1(F)[OH:3]
product: CN(N[CH2:1]C)[C:2](F)=[O:3]
bonds: broken C1-C2, O3-H4; formed C1-H4
barrier: 80.7 ± 0.6 kcal/mol
reaction energy: -24.9 ± 0.6 kcal/mol

reactant: C[C:1]1([O:2][SiH3:3])CC[CH:4]=[N:5]1
product: C[C:1]1=[N+:5]([SiH2:3][O-:2])[CH2:4]CC1
bonds: broken C1-O2, Si3-H6; formed Si3-N5, C4-H6
barrier: 45.9 ± 0.6 kcal/mol
reaction energy: -10.1 ± 0.6 kcal/mol

reactant: C[C:1]1([O:2][SiH3])C[CH2:3]C=N1
product: C[C:1]1=NC=[CH:3]C1.[SiH3][OH:2]
bonds: broken C1-O2, C3-H4; formed O2-H4
barrier: 56.8 ± 0.6 kcal/mol
reaction energy: +15.1 ± 0.6 kcal/mol

reactant: C[C:1]1([O:2][SiH3])CC[CH:3]=N1
product: C[C:1]1=N[CH:3]([O:2][SiH3])CC1
bonds: broken C1-O2; formed O2-C3
barrier: 60.5 ± 0.6 kcal/mol
reaction energy: -1.4 ± 0.6 kcal/mol

reactant: [SiH3][O:3][C:2]1([CH3:1])CCC=N1
product: C1=N[C:2](=[CH2:1])CC1.[SiH3][OH:3]
bonds: broken C1-H4, C2-O3; formed O3-H4
barrier: 60.5 ± 0.6 kcal/mol
reaction energy: +18.7 ± 0.6 kcal/mol

reactant: [SiH3]O[C:2]1([CH3:1])CCC=[N:3]1
product: [SiH3]O[C:2](CCC=[NH:3])=[CH2:1]
bonds: broken C1-H4, C2-N3; formed N3-H4
barrier: 73.4 ± 0.6 kcal/mol
reaction energy: +19.4 ± 0.6 kcal/mol

reactant: [SiH3]O[C:2]1([CH3:1])C[CH2:3]C=N1
product: [CH4:1].[SiH3]O[C:2]1=NC=[CH:3]C1
bonds: broken C1-C2, C3-H4; formed C1-H4
barrier: 77.7 ± 0.6 kcal/mol
reaction energy: +13.7 ± 0.6 kcal/mol